Reactions found by calculation (gas phase, electronic energies; products apart; machine-learned potential)

CC(=S)C(CN[NH2:2])=[C:1]=C(C)N → C/C([S-])=C(C[NH+]=[NH:2])/[CH:1]=C(/C)N ([1,5] hydrogen shift): broken N2-H3; formed C1-H3; activation energy 24.8 ± 0.8 kcal/mol; reaction energy 9.4 ± 2.1 kcal/mol

CC(C(CNN)=[C:2]=C(N)[CH3:3])=[S:1] → C/C(=C(\CNN)[C:2]1=C(N)[CH2:3]1)[SH:1] (rearrangement): broken C3-H4; formed S1-H4, C2-C3; activation energy 54.6 ± 0.8 kcal/mol; reaction energy 19.7 ± 0.8 kcal/mol

CC(=S)C(CNN)=[C:1]=C(C)[NH2:2] → CC(=S)/C(CNN)=[CH:1]\C(C)=[NH:2] ([1,3] hydrogen shift): broken N2-H3; formed C1-H3; activation energy 59.4 ± 0.8 kcal/mol; reaction energy -9.6 ± 0.8 kcal/mol

C[C@H](S)[C@@H](Br)[C@@:1](C)([OH:2])[F:3] → C[C@H](S)[C@@H](Br)[C:1](C)=[O:2].[FH:3] (loss of hydrogen fluoride): broken C1-F3, O2-H4; formed F3-H4; activation energy 47.5 ± 0.6 kcal/mol; reaction energy 9.7 ± 0.6 kcal/mol

C[C@](O)(F)[C@H:3](Br)[C@H:1](C)[SH:2] → CC(O)(F)[CH2:3]Br.C[CH:1]=[S:2] (fragmentation): broken C1-C3, S2-H4; formed C3-H4; activation energy 87.4 ± 0.6 kcal/mol; reaction energy 22.1 ± 0.6 kcal/mol

C=CO/C(=[CH:1]/C)[CH:2](N)[O:3][CH3:4] → C=CO/C([CH2:1]C)=[CH:2]\N.[O:3]=[CH2:4] (loss of formaldehyde): broken C2-O3, C4-H5; formed C1-H5; activation energy 44.8 ± 0.7 kcal/mol; reaction energy 10.2 ± 0.7 kcal/mol

COC(N)/C([O:3][CH:2]=[CH2:1])=[CH:4]\C → COC(N)C(=[O:3])[CH2:4]C.[CH:1]#[CH:2] (loss of acetylene): broken C1-H5, C2-O3; formed C4-H5; activation energy 61.6 ± 0.7 kcal/mol; reaction energy 19.0 ± 0.7 kcal/mol

COC(N)/[C:3](=C\[CH3:4])O[CH:2]=[CH2:1] → CO[C@H](N)[C@@:3]1(C=[CH2:4])O[C@@H:2]1[CH3:1] (rearrangement): broken C4-H5; formed C1-H5, C2-C3; activation energy 63.6 ± 0.7 kcal/mol; reaction energy 1.2 ± 0.7 kcal/mol

C/C=[C:3](\C(N)OC)[O:2]C=[CH2:1] → C/C=[C:3](\C(N)OC)[CH2:1]C=[O:2] ([1,3] shift of a group): broken O2-C3; formed C1-C3; activation energy 77.1 ± 0.7 kcal/mol; reaction energy -16.6 ± 0.7 kcal/mol